Lowest calculated barriers found (electronic energies, gas phase; reactants and products apart; closed-shell steps only; machine-learned potential)

# C=C[C@@H](CBr)C[C@H](N)O

| product | reaction energy (kcal/mol) | barrier (kcal/mol) | kind |
|---|---|---|---|
| C=CC(CBr)CC=O.N | 10 ± 1 | 41 ± 1 | loss of ammonia |
| C=CC(CBr)CC=N.O | 14 ± 1 | 57 ± 1 | loss of water |
| C[C@H]1O[C@@H](N)C[C@@H]1CBr | -13 ± 1 | 60 ± 1 |  |
| C[C@H]1N[C@H](O)C[C@@H]1CBr | -14 ± 1 | 62 ± 1 |  |
| C=CC(/C=C/O)CBr.N | 20 ± 1 | 73 ± 1 | loss of ammonia |

# CN.C[Si](C)(C)C#N

| product | reaction energy (kcal/mol) | barrier (kcal/mol) | kind |
|---|---|---|---|
| CNC(=N)[Si](C)(C)C | -2 ± 1 | 59 ± 1 | addition |
| C[Si](C)(C)C(=N)CN | 5 ± 1 | 74 ± 1 | addition |

# CC(C)(C)[OH+]C[N+](=O)[O-]

| product | reaction energy (kcal/mol) | barrier (kcal/mol) | kind |
|---|---|---|---|
| CC(C)(C)[OH+]/C=[N+](\[O-])O | 12 ± 1 | 63 ± 1 | [1,3] hydrogen shift |
| C[OH+]C(C)(C)C[N+](=O)[O-] | -9 ± 1 | 108 ± 1 |  |

# COO.N#CCC(=O)O

| product | reaction energy (kcal/mol) | barrier (kcal/mol) | kind |
|---|---|---|---|
| COOC(=N)CC(=O)O | -13 ± 1 | 48 ± 1 | addition |

# CCC1(P)CC(F)=N1

| product | reaction energy (kcal/mol) | barrier (kcal/mol) | kind |
|---|---|---|---|
| C=C(F)/N=C(\P)CC | -1 ± 1 | 34 ± 1 | ring opening |
| C=C(F)/N=C(/P)CC | 1 ± 1 | 37 ± 1 | ring opening |
| C=C.FC1CC(P)=N1 | 32 ± 1 | 67 ± 1 | loss of ethylene |
| C=C(P)CC.N#CF | 26 ± 1 | 70 ± 1 | retro-[2+2] cycloaddition |

# C=C1OCCSC(S)=C1C

| product | reaction energy (kcal/mol) | barrier (kcal/mol) | kind |
|---|---|---|---|
| C=C1OCC[SH+]C([S-])=C1C | 31 ± 1 | 35 ± 1 | [1,3] hydrogen shift |
| C=CS/C(S)=C(/C)C(C)=O | -3 ± 1 | 49 ± 1 |  |
| C=COC(=C)C(C)C(=S)S | 8 ± 1 | 51 ± 1 |  |
| CC1=C(C)C(=S)SCCO1 | -11 ± 1 | 52 ± 1 | [1,5] hydrogen shift |
| C=C1OCCSC(=S)C1C | -5 ± 1 | 53 ± 1 | [1,3] hydrogen shift |
| C/C(C(=S)S)=C1\CCCO1 | -15 ± 1 | 64 ± 2 | [1,5] shift of a group |
| C=CS/C(S)=C(/C)C(=C)O | 8 ± 1 | 69 ± 1 |  |

# C#N.N#CC(=O)O

| product | reaction energy (kcal/mol) | barrier (kcal/mol) | kind |
|---|---|---|---|
| N#CC(=O)OC=N | -1 ± 1 | 22 ± 1 | addition |
| O=C=O.[C-]#[N+]C=N | -4 ± 1 | 36 ± 1 |  |
| N#CC(=O)/N=C\O | -10 ± 1 | 62 ± 1 |  |
| N#CN=C=C(O)O | 39 ± 1 | 78 ± 1 | addition |

# CP1CC(C)(S)N1N

| product | reaction energy (kcal/mol) | barrier (kcal/mol) | kind |
|---|---|---|---|
| CP1CC(C)([S-])[NH+]1N | 15 ± 1 | 29 ± 1 | [1,3] hydrogen shift |
| CC(=S)N(N)P(C)C | -17 ± 1 | 70 ± 1 |  |
| CC(=[SH+])CP(C)N[NH-] | 44 ± 2 | 96 ± 2 |  |